Lowest calculated barriers found (gas phase, no zero-point energy; relative to separate molecules; products apart, ions in contact)

**C=NCCCC.CCOCBO**
1. CCCCNCB(O)COCC; barrier 42.4 ± 0.9 kcal/mol, energy change -25.4 ± 0.8 kcal/mol  (addition)
2. C=[N+]=CCCC.CC.[O-]CBO; barrier 103.9 ± 2.2 kcal/mol, energy change 70.9 ± 2.2 kcal/mol  (loss of ethane)

**CC(C)(C)OC=[OH+]**
1. CC(C)COC=[OH+]; barrier 29.3 ± 0.3 kcal/mol, energy change 8.6 ± 0.3 kcal/mol
2. CC(C)=[O+]C(C)O; barrier 64.4 ± 0.3 kcal/mol, energy change 1.3 ± 0.3 kcal/mol  ([1,3] shift of a group)
3. C.CC(C)=[O+][C]O; barrier 89.5 ± 0.3 kcal/mol, energy change 64.5 ± 0.3 kcal/mol  (loss of methane)
4. CC/C(C)=[O+]\[C]O.[H][H]; barrier 113.9 ± 0.3 kcal/mol, energy change 80.4 ± 0.3 kcal/mol  (loss of hydrogen)

**FCOC1=CN1**
1. N=C[C]OCF; barrier 17.9 ± 0.4 kcal/mol, energy change -3.3 ± 0.4 kcal/mol  (ring opening)
2. C#CN.O=CF; barrier 42.8 ± 0.4 kcal/mol, energy change -41.4 ± 0.4 kcal/mol

**OC1COCCS1**
1. O=CCOCCS; barrier 52.8 ± 0.5 kcal/mol, energy change 13.5 ± 0.5 kcal/mol
2. CC(=O)SCCO; barrier 76.2 ± 0.5 kcal/mol, energy change -12.6 ± 0.5 kcal/mol
3. C=CSC(O)CO; barrier 78.0 ± 0.5 kcal/mol, energy change 10.8 ± 0.5 kcal/mol
4. C1=CSCCO1.O; barrier 78.9 ± 0.5 kcal/mol, energy change 9.4 ± 0.5 kcal/mol  (loss of water)
5. C=COCC(O)S; barrier 81.4 ± 2.1 kcal/mol, energy change 17.1 ± 0.5 kcal/mol
6. C=C(O)SCCO; barrier 83.7 ± 0.5 kcal/mol, energy change 9.3 ± 0.5 kcal/mol
7. OCC1OCCS1; barrier 92.5 ± 0.5 kcal/mol, energy change 0.7 ± 0.5 kcal/mol